Computed reactions, easiest found (electronic energies, gas phase; products apart; machine-learned potential)

Reactant: C=C(C)[C@@H](S)[C@](N)(S)CC
Product: C=C(C)C([S-])C(=[NH2+])CC.S
Barrier: 112 ± 3 kJ/mol
Reaction energy: 121 ± 3 kJ/mol

Reactant: C=C(C)[C@@H](S)[C@](N)(S)CC
Product: C=C(C)[C@@H](S)[C@]([NH3+])([S-])CC
Barrier: 133 ± 3 kJ/mol
Reaction energy: 78 ± 3 kJ/mol

Reactant: C=C(C)[C@@H](S)[C@](N)(S)CC
Product: C=C(C)C=S.CCC(N)S
Barrier: 300 ± 3 kJ/mol
Reaction energy: 77 ± 3 kJ/mol

Reactant: C=C(C)[C@@H](S)[C@](N)(S)CC
Product: CC[C@@]1(N)SC[C@H](C)[C@H]1S
Barrier: 302 ± 9 kJ/mol
Reaction energy: -70 ± 3 kJ/mol

Reactant: C=C(C)[C@@H](S)[C@](N)(S)CC
Product: C=C(C)C(S)/C(S)=C/C.N
Barrier: 315 ± 3 kJ/mol
Reaction energy: 59 ± 3 kJ/mol